Calculated barriers (gas phase, no zero-point energy; closed-shell steps only; machine-learned potential)

reaction, barrier (kJ/mol)
C/C(O)=C(\C)[C@@H](C)[C@@H]([SiH3])Cl -> C/C=C(\C)C(C)=O.[SiH3]CCl | 237 ± 3
C/C(O)=C(\C)[C@@H](C)[C@@H]([SiH3])Cl -> C.CC(=O)/C(C)=C\C([SiH3])Cl | 272 ± 3
C/C(O)=C(\C)[C@@H](C)[C@@H]([SiH3])Cl -> C.CC(=C=O)[C@@H](C)[C@@H]([SiH3])Cl | 373 ± 3
O=C=CNC1CN1 -> [O-]C1=CNC=[NH+]C1 | 182 ± 2
O=C=CNC1CN1 -> [CH2-]/[NH+]=C\NC=C=O | 218 ± 2
O=C=CNC1CN1 -> NC/C=N\C=C=O | 232 ± 2
O=C=CNC1CN1 -> O=C1CNC2CN12 | 288 ± 2
O=C=CNC1CN1 -> CN/C=N/C=C=O | 368 ± 2
FC#CC1OO1 -> O=C(O)C#CF | 126 ± 9
FC#CC1OO1 -> FC1=C=COO1 | 238 ± 2